Isomers by computed energy, kJ/mol (gas phase, electronic energies; best shapes found; from a machine-learned potential)

| isomer | energy |
|---|---|
| CC1CN(C)C1=O | 0 |
| C[C@H]1C=NC[C@H]1O | 21 ± 2 |
| C[C@H]1CN=C[C@H]1O | 26 ± 2 |
| CC1C=NCOC1 | 43 ± 2 |
| C=NCC(C)C=O | 70 ± 2 |
| C=NC/C(C)=C/O | 100 ± 2 |
| C=NCO/C=C/C | 134 ± 2 |

---

| isomer | energy |
|---|---|
| C=CCCCC[SiH2]O | 0 |
| C=CC[SiH2]OCCC | 35 ± 2 |
| C[C@H]1C[SiH2]C[C@@H]1CO | 67 ± 2 |
| OCCC[SiH]1CCC1 | 118 ± 2 |
| C=CC[SiH2]CCCO | 140 ± 2 |

---

| isomer | energy |
|---|---|
| C=C(C=O)C(C)NC | 0 |
| C=NC(C)C(=C)CO | 33 ± 2 |
| C=C1CON(C)C1C | 134 ± 2 |
| C=NOC/C(C)=C/C | 146 ± 2 |
| C=NOC/C(C)=C\C | 148 ± 3 |
| C[C@H]1N2C[C@]1(C)CO2 | 180 ± 2 |

---

| isomer | energy |
|---|---|
| FC1C=CCCC1 | 0 |
| C=CCC(F)C=C | 98 ± 2 |
| C=CCC/C=C/F | 105 ± 2 |

---

| isomer | energy |
|---|---|
| C=C[SiH2]CC#N | 0 |
| C=C=N[SiH2]C=C | 48 ± 2 |
| C[C@H]1[SiH2][C@@H]1C#N | 63 ± 2 |
| C=C[SiH2]C=C=N | 88 ± 2 |
| C=C=NCC=[SiH2] | 246 ± 2 |

---

| isomer | energy |
|---|---|
| C#CC#CCSCC=O | 0 |
| C=C=C=C=CSCC=O | 16 ± 3 |
| C#CC#CCS/C=C/O | 31 ± 3 |
| C#CC1=C=CSCC1O | 36 ± 3 |

---

| isomer | energy |
|---|---|
| C=CCO[SiH3] | 0 |
| CC(=O)C[SiH3] | 1 ± 1 |
| O=CCC[SiH3] | 38 ± 1 |
| OC/C=C/[SiH3] | 85 ± 1 |
| OC/C=C\[SiH3] | 92 ± 1 |
| OCC1C[SiH2]1 | 122 ± 1 |
| [SiH3]CC1CO1 | 128 ± 1 |

---

| isomer | energy |
|---|---|
| N=CC1=C(CO)B1 | 0 |
| B1C2=C1CONC2 | 145 ± 2 |
| B=C1CON2CC12 | 280 ± 2 |

---

| isomer | energy |
|---|---|
| CCC1CC=C(C=C=O)NC1 | 0 |
| CCC1CCC2=CC(=O)N2C1 | 10 ± 3 |
| C#CCCC(CC)CN=C=O | 57 ± 3 |
| CCC1CC=C2C=C(O)N2C1 | 98 ± 3 |
| CC[C@H]1CN2C(O)=C[C@]23C[C@H]13 | 164 ± 3 |

---

| isomer | energy |
|---|---|
| CCCC(C)C(N)=O | 0 |
| C[C@H]1C[C@H](C)[C@H](N)O1 | 68 ± 2 |
| CCCC(C)OC=N | 95 ± 2 |
| C[C@H](O)C[C@H](C)C=N | 109 ± 2 |